Lowest calculated barriers found (gas phase, no zero-point energy; products apart, ions in contact)

O=C1SC[BH-]1[NH+]1CSS1

| product | reaction energy (eV) | barrier (eV) |
|---|---|---|
| C1OC2=[S+]C[BH-]2NSS1 | -0.36 ± 0.04 | 1.71 ± 0.03 |
| O=C1CSSNBCS1 | -2.13 ± 0.03 | 1.88 ± 0.09 |
| O=CSCBN1CSS1 | -0.54 ± 0.03 | 2.00 ± 0.03 |
| O=C1SCC[NH+]2[BH-]1S2=S | -0.28 ± 0.03 | 2.28 ± 0.03 |

* * *

CCCC(S)C=C(C)C

| product | reaction energy (eV) | barrier (eV) |
|---|---|---|
| C=C(C)/C=C/CCC.S | 0.77 ± 0.03 | 2.12 ± 0.03 |
| CCC[C@@H]1S[C@H]1C(C)C | -0.22 ± 0.03 | 2.45 ± 0.03 |
| C=CC.CC(C)/C=C/S | 1.12 ± 0.03 | 2.69 ± 0.03 |
| C=C(C)/C=C/S.CCC | 0.87 ± 0.03 | 3.25 ± 0.09 |
| CCC(S)CC=C(C)C | 0.01 ± 0.03 | 3.61 ± 0.03 |

* * *

CCOC(=O)C(N)(C=S)OC

| product | reaction energy (eV) | barrier (eV) |
|---|---|---|
| CCOC(=O)C(=N)C=S.CO | 0.75 ± 0.03 | 2.28 ± 0.03 |
| C=O.CCO/C(O)=C(\N)C=S | 0.78 ± 0.03 | 2.37 ± 0.03 |
| C=C.COC(N)(C=S)C(=O)O | 0.84 ± 0.03 | 2.53 ± 0.03 |
| CCO[C@@]1(O)N[C@]1(C=S)OC | 1.41 ± 0.03 | 2.70 ± 0.03 |

* * *

[OH2+]CC1CCC1

| product | reaction energy (eV) | barrier (eV) |
|---|---|---|
| [OH2+]C1CCCC1 | -0.94 ± 0.01 | 0.39 ± 0.01 |
| C[C+]1CCC1.O | -0.05 ± 0.01 | 0.98 ± 0.01 |
| [H][H].[OH+]=CC1CCC1 | 0.85 ± 0.01 | 2.69 ± 0.01 |

* * *

COC/C=C(\C)C(N)F

| product | reaction energy (eV) | barrier (eV) |
|---|---|---|
| COC/C=C(\C)C=N.F | 0.49 ± 0.03 | 1.71 ± 0.03 |
| C=C[C@@H](C)[C@@H](N)F.C=O | 0.40 ± 0.03 | 2.14 ± 0.03 |
| C=CC(=C)C(N)F.CO | 0.61 ± 0.03 | 2.96 ± 0.03 |
| COCC[C@@]1(C)N[C@H]1F | 0.57 ± 0.03 | 3.09 ± 0.03 |
| C=C/C(C)=C(/N)F.CO | 0.54 ± 0.03 | 3.76 ± 0.03 |
| C/C=C\COC.N=CF | 0.93 ± 0.03 | 4.52 ± 0.03 |

* * *

C=CCC(C)OC(=O)CCCO

| product | reaction energy (eV) | barrier (eV) |
|---|---|---|
| C=CCC(C)O.O=C1CCCO1 | 0.35 ± 0.02 | 2.05 ± 0.02 |
| C=CC.C=COC(=O)CCCO | 1.15 ± 0.02 | 2.74 ± 0.02 |

* * *

CC(CCCl)OC(=O)CC#N

| product | reaction energy (eV) | barrier (eV) |
|---|---|---|
| C=CCCCl.N#CCC(=O)O | 0.92 ± 0.03 | 2.16 ± 0.03 |
| C/C=C/CCl.N#CCC(=O)O | 0.84 ± 0.03 | 2.80 ± 0.03 |
| C=CC(C)OC(=O)CC#N.Cl | 0.94 ± 0.03 | 2.80 ± 0.03 |
| C/C=C\CCl.N#CCC(=O)O | 0.90 ± 0.03 | 2.92 ± 0.03 |
| CC(CCCl)O/C(O)=C\C#N | 0.86 ± 0.03 | 2.95 ± 0.03 |
| CC(CCCl)O/C(O)=C/C#N | 0.80 ± 0.03 | 3.00 ± 0.03 |
| CC(O)CCCl.N#CC=C=O | 1.69 ± 0.03 | 3.18 ± 0.03 |
| CC(CCCl)OC(=O)C=C=N | 0.89 ± 0.03 | 3.82 ± 0.03 |

* * *

C=C(N=O)C1(Br)CCC1=O

| product | reaction energy (eV) | barrier (eV) |
|---|---|---|
| O=C1CCC2(Br)CC2=NO1 | -0.37 ± 0.03 | 1.75 ± 0.09 |
| C=C.C=C(N=O)C(Br)=C=O | 1.21 ± 0.03 | 2.37 ± 0.03 |
| Br.C=C(N=O)C1=CCC1=O | 0.73 ± 0.03 | 2.49 ± 0.09 |
| C=C(Br)C(=C)N=O.C=C=O | 1.17 ± 0.03 | 2.61 ± 0.03 |
| CC(=[N+]=O)C1(Br)CC=C1[O-] | 1.27 ± 0.09 | 2.76 ± 0.09 |
| C/C(N=O)=C(/Br)CC=C=O | 0.10 ± 0.03 | 2.82 ± 0.03 |
| C=CC(=O)/C(Br)=C(\C)N=O | 0.03 ± 0.03 | 2.87 ± 0.09 |
| Br[C@@]12CC[C@@]13OCC2=NO3 | 2.91 ± 0.03 | 3.02 ± 0.03 |